Lowest calculated barriers found (gas phase, electronic energies; products apart; closed-shell steps only)

**C=C(F)/C(BC)=C\C**

| product | barrier (kcal/mol) | reaction energy (kcal/mol) |
|---|---|---|
| C=C/C(BC)=C(\C)F | 38 ± 1 | -1 ± 1 |
| CBC1=C(F)CC1C | 42 ± 1 | +5 ± 1 |
| C=C=C(BC)C=C.F | 65 ± 1 | +24 ± 1 |
| CB1/C(=C(\C)F)C1C | 71 ± 2 | +15 ± 1 |
| C#C/C(BC)=C\C.F | 72 ± 1 | +24 ± 1 |

* * *

**C=CC(CO)(NC)C(C)C**

| product | barrier (kcal/mol) | reaction energy (kcal/mol) |
|---|---|---|
| C/C=C(\CO)C(C)C.C=N | 57 ± 1 | +14 ± 1 |
| CN[C@]1(C(C)C)CO[C@@H]1C | 69 ± 1 | +5 ± 1 |
| CNC1(C(C)C)CCOC1 | 78 ± 1 | -10 ± 1 |
| CC(C)[C@]1(CO)[C@H](C)N1C | 78 ± 2 | +5 ± 1 |
| C=CC(NC)C(C)C.C=O | 90 ± 1 | +18 ± 1 |
| CC(C)C1(CO)CCCN1 | 100 ± 1 | -20 ± 1 |
| CC(C)[C@]1(CO)NC[C@H]1C | 100 ± 1 | -6 ± 1 |
| CN[C@]1(CO)CCC[C@@H]1C | 107 ± 1 | -20 ± 1 |

* * *

**CCC(=C=CF)SCPO**

| product | barrier (kcal/mol) | reaction energy (kcal/mol) |
|---|---|---|
| CCC(/C=C\F)=[S+]/C[P-]O | 26 ± 1 | +10 ± 2 |
| CCC1SCP(O)/C1=C\F | 30 ± 1 | -38 ± 1 |

* * *

**CCOC(=O)SC(C)CN[SiH3]**

| product | barrier (kcal/mol) | reaction energy (kcal/mol) |
|---|---|---|
| C=C.CC(CN[SiH3])SC(=O)O | 53 ± 1 | +19 ± 1 |
| C=CCN[SiH3].CCOC(O)=S | 55 ± 1 | +32 ± 1 |
| C=C(C)SC(=O)OCC.N[SiH3] | 71 ± 1 | +16 ± 1 |
| C=N[SiH3].CCOC(=O)SCC | 108 ± 1 | +26 ± 1 |

* * *

**CC/N=C1/CCC1Br**

| product | barrier (kcal/mol) | reaction energy (kcal/mol) |
|---|---|---|
| Br.C/C=N/C1=CCC1 | 49 ± 1 | +20 ± 1 |
| Br.CC/N=C1\C=CC1 | 58 ± 1 | +23 ± 1 |
| C=C=NCC.C=CBr | 66 ± 1 | +32 ± 1 |
| C.C=NC1=C(Br)CC1 | 83 ± 1 | +24 ± 1 |

* * *

**CN(N)CCC#N**

| product | barrier (kcal/mol) | reaction energy (kcal/mol) |
|---|---|---|
| C=CC#N.CNN | 56 ± 1 | +24 ± 1 |
| CN1CCC(=N)N1 | 68 ± 1 | -3 ± 1 |
| C=NCCC#N.N | 75 ± 1 | -8 ± 1 |
| N=C1CCN(N)C1 | 97 ± 1 | +2 ± 1 |
| CN(N)C1CC1=N | 119 ± 1 | +40 ± 1 |

* * *

**CC1COCOC1**

| product | barrier (kcal/mol) | reaction energy (kcal/mol) |
|---|---|---|
| C=C(C)COCO | 84 ± 1 | +11 ± 1 |
| C=O.CC1COC1 | 86 ± 1 | +40 ± 1 |
| CC1(C)COCO1 | 94 ± 1 | -1 ± 1 |
| CCC1COCO1 | 100 ± 1 | +3 ± 1 |
| COCC(C)C=O | 102 ± 2 | +8 ± 1 |
| C=CCOCOC | 117 ± 2 | +24 ± 1 |

* * *

**C=C1N[C@H](Cl)C(=O)[C@H]1C**

| product | barrier (kcal/mol) | reaction energy (kcal/mol) |
|---|---|---|
| C=C1N=CC(=O)C1C.Cl | 30 ± 1 | +14 ± 1 |
| CC1=N[C@H](Cl)C(=O)[C@H]1C | 68 ± 1 | -3 ± 1 |
| C=C1NC(Cl)C(O)=C1C | 73 ± 1 | +3 ± 1 |
| C=C(/[NH+]=C/Cl)/C(C)=C/[O-] | 76 ± 2 | +64 ± 2 |
| C=C1[C@H](C)[C@@]2(O)[C@@H](Cl)N12 | 92 ± 1 | +48 ± 1 |

* * *

**C=C(C)/C(O)=C/Br**

| product | barrier (kcal/mol) | reaction energy (kcal/mol) |
|---|---|---|
| CC1=C(O)C(Br)C1 | 40 ± 1 | +7 ± 1 |
| C=C(C)C(=O)CBr | 63 ± 1 | -6 ± 1 |
| Br.C=C(C)C=C=O | 74 ± 1 | +14 ± 1 |

* * *

**CO/C(O)=C1\CC(C)N1C**

| product | barrier (kcal/mol) | reaction energy (kcal/mol) |
|---|---|---|
| CC1CC(=C=O)N1C.CO | 45 ± 1 | +22 ± 1 |
| C.COC(=O)C1=NC(C)C1 | 60 ± 1 | -16 ± 1 |

* * *

**COCC/C(=C(\C)O)C(C)C**

| product | barrier (kcal/mol) | reaction energy (kcal/mol) |
|---|---|---|
| COCCC(C(C)=O)C(C)C | 60 ± 1 | -14 ± 1 |
| C.C/C=C(/CCOC)C(C)=O | 63 ± 1 | +7 ± 1 |
| C=C=C(CCOC)C(C)C.O | 81 ± 1 | +27 ± 1 |
| C.COCCC(=C=O)C(C)C | 90 ± 1 | +13 ± 1 |

* * *

**C#C/C(CF)=C(\S)CCS**

| product | barrier (kcal/mol) | reaction energy (kcal/mol) |
|---|---|---|
| C=C=C(CF)C(=S)CCS | 31 ± 1 | -4 ± 1 |
| C#CC(CF)C(=C)S.C=S | 44 ± 1 | +33 ± 1 |
| C=C=C(CF)[C@]1(S)C[C@H]1S | 82 ± 1 | +10 ± 1 |
| C=C=C(CF)/C(S)=C\CS | 83 ± 1 | +1 ± 1 |